Computed reactions and barriers (electronic energies, gas phase; products apart; closed-shell steps only; ±2 kJ/mol)

NNC(=[O:1])[NH:2]C(F)F → NN/C([OH:1])=[N:2]\C(F)F ([1,3] hydrogen shift): broken N2–H3; formed O1–H3; Ea = 195 kJ/mol; energy change 61 kJ/mol

N[NH:1]C(=O)[NH:2]C(F)F → N[NH2+:1]/C([O-])=[N:2]/C(F)F ([1,3] hydrogen shift): broken N2–H3; formed N1–H3; Ea = 202 kJ/mol; energy change 116 kJ/mol

N[NH:1]C(NC(F)F)=[O:2] → N/[N:1]=C(\NC(F)F)[OH:2] ([1,3] hydrogen shift): broken N1–H3; formed O2–H3; Ea = 213 kJ/mol; energy change 54 kJ/mol

NNC(=O)[NH:1][CH:2](F)[F:3] → NNC(=O)/[N:1]=[CH:2]/F.[FH:3] (loss of hydrogen fluoride): broken N1–H4, C2–F3; formed F3–H4; Ea = 236 kJ/mol; energy change 76 kJ/mol

N[NH:1][C:2](=O)[NH:3]C(F)F → FC(F)[NH2:3].N[N:1]=[C:2]=O (fragmentation): broken N1–H4, C2–N3; formed N3–H4; Ea = 243 kJ/mol; energy change 121 kJ/mol

NN[C:1](=O)[NH:2][CH:3](F)[F:4] → F[CH:3]=[NH:2].NN[C:1](=O)[F:4] (fragmentation): broken C1–N2, C3–F4; formed C1–F4; Ea = 286 kJ/mol; energy change 84 kJ/mol